Easiest reactions found, calculated (gas phase, electronic energies; products apart; closed-shell steps only; machine-learned potential)

Reactant: COCC(F)CCF
Product: CO/C=C/CCF.F
Barrier: 62 ± 1 kcal/mol
Reaction energy: 10 ± 1 kcal/mol

Reactant: COCC(F)CCF
Product: C=CC(F)COC.F
Barrier: 63 ± 1 kcal/mol
Reaction energy: 14 ± 1 kcal/mol

Reactant: COCC(F)CCF
Product: COC/C=C/CF.F
Barrier: 64 ± 1 kcal/mol
Reaction energy: 16 ± 1 kcal/mol

Reactant: COCC(F)CCF
Product: C=C(F)CCF.CO
Barrier: 77 ± 1 kcal/mol
Reaction energy: 15 ± 1 kcal/mol

Reactant: COCC(F)CCF
Product: C.O=CC(F)CCF
Barrier: 90 ± 2 kcal/mol
Reaction energy: 1 ± 1 kcal/mol